Isomers, calculated energies in kcal/mol (gas phase, no zero-point energy; best shapes found; from a machine-learned potential)

isomer,energy
CCCOCOC=O,0.0
C[C@H]1COCO[C@@H]1O,0.2 ± 0.3
CC(C=O)COCO,9.0 ± 0.3

---

isomer,energy
CCC(=S)CC(C)O,0.0
CC/C(S)=C/C(C)O,3.3 ± 0.6
C/C=C\C(O)(S)CC,6.4 ± 0.6

---

isomer,energy
N#CC(O)Cc1ccc(C(F)(F)F)cc1,0.0
N#C[C@H]1CC2=CC=C(C(F)(F)F)C[C@@H]2O1,22.5 ± 1.1
C=C1C=CC(C(F)(F)F)=CC1N=C=CO,66.0 ± 1.1

---

isomer,energy
C=C(C)/N=C(\C)C(=O)CC=N,0.0
C=C1CCC2=C(O)CCNN12,9.1 ± 0.8
C=C(C)N1NCCC(=O)C1=C,19.9 ± 0.8
C=C(C)N1N[C@H]2C[C@@]2(O)C1=C,40.5 ± 0.8